Calculated reactions (gas phase, no zero-point energy; products apart; closed-shell steps only; ±3 kJ/mol)

C/C=C(/C)[CH:1]([NH2:2])[F:3] → C/C=C(/C)[CH:1]=[NH:2].[FH:3] (loss of hydrogen fluoride): broken C1–F3, N2–H4; formed F3–H4; barrier 156 kJ/mol, reaction energy +47 kJ/mol

C/C(=C/[CH3:1])[CH:2](N)[F:3] → C/C(C=[CH2:1])=[CH:2]\N.[FH:3] (loss of hydrogen fluoride): broken C1–H4, C2–F3; formed F3–H4; barrier 178 kJ/mol, reaction energy +52 kJ/mol

C/[CH:1]=[C:2](/C)[CH:3](N)[F:4] → C[C@H:1]1[C@@:2](C)([F:4])[C@@H:3]1N (rearrangement): broken C3–F4; formed C1–C3, C2–F4; barrier 226 kJ/mol, reaction energy +54 kJ/mol

C/C(=C/[CH3:1])[CH:2](F)[NH2:3] → C/C(C=[CH2:1])=[CH:2]\F.[NH3:3] (loss of ammonia): broken C1–H4, C2–N3; formed N3–H4; barrier 260 kJ/mol, reaction energy +82 kJ/mol

C/C(=[CH:1]/C)[CH:2](F)[NH2:3] → C/C([CH:1](C)[NH2:3])=[CH:2]\F ([1,3] shift of a group): broken C2–N3; formed C1–N3; barrier 336 kJ/mol, reaction energy +28 kJ/mol

[SiH3]C1[SiH2]CC([SH:3])=C1[S:2][CH3:1] → [CH4:1].[SiH3]C1[SiH2]CC(=[S:3])C1=[S:2] (loss of methane): broken C1–S2, S3–H4; formed C1–H4; barrier 242 kJ/mol, reaction energy +71 kJ/mol

CS[C:1]1=C([SH:2])C[SiH2]C1[SiH3] → CS[C@@H:1]1C(=[S:2])C[SiH2][C@@H]1[SiH3] (rearrangement): broken S2–H3; formed C1–H3; barrier 257 kJ/mol, reaction energy +6 kJ/mol

CSC1=C(S)[CH2:1][SiH2][CH:2]1[SiH3:3] → CSC1=[CH:2][SiH2][CH:1]=C1S.[SiH4:3] (fragmentation): broken C1–H4, C2–Si3; formed Si3–H4; barrier 259 kJ/mol, reaction energy +138 kJ/mol

CSC1=C(S)C[SiH2:1][CH:2]1[SiH3:3] → CSC1=C(S)C[SiH:1]=[CH:2]1.[SiH4:3] (fragmentation): broken Si1–H4, C2–Si3; formed Si3–H4; barrier 284 kJ/mol, reaction energy +217 kJ/mol

CSC1=[C:1]([SH:2])[CH2:3][SiH2]C1[SiH3] → CSC(C([SiH3])[SiH2][CH3:3])=[C:1]=[S:2] (rearrangement): broken C1–C3, S2–H4; formed C3–H4; barrier 336 kJ/mol, reaction energy +83 kJ/mol

C=[C:1]1N=[N:2]C[C@@](C)(CC)[C@H:3]1[NH2:4] → C=[C:1]=N[NH:2]CC(C)(CC)[CH:3]=[NH:4] (rearrangement): broken C1–C3, N4–H5; formed N2–H5; barrier 247 kJ/mol, reaction energy +94 kJ/mol

C=C1N=[N:1][CH2:2][C@@](C)(CC)[C@H]1N → C=C1[N-][NH+:1]=[CH:2][C@@](C)(CC)[C@H]1N ([1,2] hydrogen shift): broken C2–H3; formed N1–H3; barrier 248 kJ/mol, reaction energy +28 kJ/mol